Isomers, calculated energies in kcal/mol (gas phase, electronic energies; best shapes found)

| isomer | energy |
|---|---|
| CNC(=O)SN=S | 0.0 |
| COC(=N)SN=S | 17.8 ± 2.1 |
| C/N=C(/O)SN=S | 18.3 ± 2.1 |

---

| isomer | energy |
|---|---|
| C1=Cc2ccncc2C1 | 0.0 |
| C=C=Cc1ccncc1 | 30.9 ± 0.6 |
| C#C/C=C1/C=CN=CC1 | 59.0 ± 0.6 |
| C=C1[C@@H]2C3=CC=N[C@H]1[C@@H]32 | 107.5 ± 0.7 |

---

| isomer | energy |
|---|---|
| C[C@H]1CC[C@H]([C@H](C)N)C1 | 0.0 |
| CC[C@H]1C[C@@H](C)[C@@H](N)C1 | 0.1 ± 0.6 |
| CC[C@@H]1C[C@@H](C)[C@H](C)N1 | 2.6 ± 0.6 |
| C/C=C/C[C@@H](C)[C@H](C)N | 15.1 ± 0.6 |

---

| isomer | energy |
|---|---|
| CN(O)C(=O)C(=O)O | 0.0 |
| CO/C(=N/O)C(=O)O | 13.8 ± 0.6 |
| COC(N=O)C(=O)O | 35.6 ± 0.6 |
| COC1=NOC1(O)O | 38.6 ± 0.6 |